Computed reactions and their energies (electronic energies, gas phase; products apart; closed-shell steps only; ±0.6 kcal/mol)

C/C(Cl)=C1/CCC1C

| product | reaction energy (kcal/mol) |
|---|---|
| C=C=C1CCC1C.Cl | +33.0 |
| C=CCC/C=C(/C)Cl | -1.4 |
| CC1=C(Cl)CCC1C | -22.6 |
| CC(Cl)=C1CCCC1 | -20.3 |